Calculated reaction energies (gas phase, no zero-point energy; products apart; closed-shell steps only; machine-learned potential)

Start: C=C(OC(Br)C(=C)N)C(=O)O
1. N/C(=C\Br)CCC(=O)C(=O)O; ΔE = -74 ± 3 kJ/mol  ([3,3] sigmatropic shift)
2. C=C(N)[C@@H](Br)O[C@@]1(C)OC1=O; ΔE = 82 ± 3 kJ/mol
3. C=C1N[C@@](C)(C(=O)O)O[C@@H]1Br; ΔE = -69 ± 3 kJ/mol
4. C=COC(Br)C(=C)N.O=C=O; ΔE = -28 ± 3 kJ/mol  (loss of carbon dioxide)


Start: N=NC1C=CC1
1. C1=CCC1.N#N; ΔE = -218 ± 2 kJ/mol  (loss of nitrogen)
2. C=C/C=C/N=N; ΔE = -62 ± 2 kJ/mol  (ring opening)
3. C=C/C=C\N=N; ΔE = -59 ± 2 kJ/mol  (ring opening)
4. NN1[C@@H]2C=C[C@@H]21; ΔE = 130 ± 2 kJ/mol
5. N/N=C1/C=CC1; ΔE = -32 ± 2 kJ/mol  ([1,3] hydrogen shift)


Start: CCO[C@@H]1COC[C@H]1C
1. C=C(C)C(CO)OCC; ΔE = 38 ± 2 kJ/mol
2. CCOC(C=O)C(C)C; ΔE = -6 ± 2 kJ/mol
3. C=C(OCC)C(C)CO; ΔE = 13 ± 2 kJ/mol


Start: CCCOC(C)(C)Cl
1. CC(C)=O.CCCCl; ΔE = 22 ± 2 kJ/mol  (loss of acetone)
2. C=CC.CC(C)(O)Cl; ΔE = 65 ± 2 kJ/mol  (loss of propene)
3. C=C(C)Cl.CCCO; ΔE = 97 ± 2 kJ/mol